Computed activation energies (electronic energies, gas phase; relative to separate molecules; closed-shell steps only; from a machine-learned potential)

Reactions of C[C@@H]1ONC[C@@]1(O)Cl
  CC1ONCC1=O.Cl   barrier 140 ± 2 kJ/mol  (loss of hydrogen chloride)
  CC1=C(O)CNO1.Cl   barrier 179 ± 2 kJ/mol  (loss of hydrogen chloride)
  C=CC(O)(Cl)CNO   barrier 293 ± 2 kJ/mol
  CNOC(C)C(=O)Cl   barrier 356 ± 2 kJ/mol

Reactions of NC1=NN1.O=C1CC2ON12
  NC1(OC2=CC3ON23)NN1   barrier 142 ± 3 kJ/mol  (addition)
  O[C@@]1(NC2=NN2)C[C@@H]2ON21   barrier 173 ± 3 kJ/mol  (addition)

Reactions of C=C(CS)C(O)Br
  Br.C=C(C=O)CS   barrier 108 ± 2 kJ/mol  (loss of hydrogen bromide)
  C[C@@]1([C@H](O)Br)CS1   barrier 217 ± 2 kJ/mol
  C[C@@]1([C@@H](O)Br)CS1   barrier 221 ± 2 kJ/mol
  C=C(C=S)C(O)Br.[H][H]   barrier 345 ± 2 kJ/mol  (loss of hydrogen)

Reactions of C=C(O)C(F)(CN)CC1CC1
  C/C(O)=C(/F)CC1CC1.C=N   barrier 232 ± 3 kJ/mol
  C/C(O)=C(\F)CC1CC1.C=N   barrier 244 ± 3 kJ/mol
  CC(=O)C(F)(CN)CC1CC1   barrier 260 ± 3 kJ/mol  ([1,3] hydrogen shift)
  C=C(O)/C(=C/N)CC1CC1.F   barrier 285 ± 3 kJ/mol  (loss of hydrogen fluoride)
  C=C(O)C(F)(/C=C/CC)CN   barrier 339 ± 9 kJ/mol
  NC[C@@]1(F)C[C@@H]2C[C@@H]2C[C@@H]1O   barrier 460 ± 4 kJ/mol

Reactions of C=CC(N)=S.CC12CN1C2=O
  C=CC(=S)[NH2+]C1(C)CN=C1[O-]   barrier 50 ± 3 kJ/mol
  C[C@@H](C(=O)[C@@]1(C)C=N1)C(N)=S   barrier 147 ± 3 kJ/mol

Reactions of CO[C@@](C)(Cl)[C@H]1C=C1F
  CO/C(C)=C1C=C\1F.Cl   barrier 180 ± 3 kJ/mol  (loss of hydrogen chloride)
  C#C[C@@H](F)[C@](C)(Cl)OC   barrier 259 ± 9 kJ/mol
  C/C(Cl)=C1C=C\1F.CO   barrier 352 ± 3 kJ/mol  (loss of methanol)

Reactions of C=CC(C)(C)C(N)=C=O
  CC(C)=CCOC#CN   barrier 217 ± 3 kJ/mol  ([3,3] sigmatropic shift)
  C=CC(=C)C.NC#CO   barrier 272 ± 3 kJ/mol

Reactions of O=C=NC1=NC(O)C1
  C=C(N=C=O)/N=C/O   barrier 102 ± 2 kJ/mol  (ring opening)
  C=C(N=C=O)/N=C\O   barrier 170 ± 2 kJ/mol  (ring opening)
  N=C(CC=O)N=C=O   barrier 240 ± 2 kJ/mol
  C=CO.N#CN=C=O   barrier 275 ± 3 kJ/mol  (retro-[2+2] cycloaddition)
  O.O=C=NC1=NC=C1   barrier 302 ± 2 kJ/mol  (loss of water)
  O=C/N=C1/CC(O)=N1   barrier 354 ± 2 kJ/mol  ([1,5] hydrogen shift)

Reactions of CC/C=C1/[C@@H](OC)[C@H]1N
  C/C=C\[C-]1[C@@H](OC)[C@H]1[NH3+]   barrier 206 ± 3 kJ/mol  ([1,5] hydrogen shift)
  C/C=C\C(=C/OC)CN   barrier 219 ± 9 kJ/mol
  C=O.CCCC1=CC1N   barrier 238 ± 3 kJ/mol  (loss of formaldehyde)

Reactions of O=C[C@@]1(Cl)CC[C@@]1(F)Cl
  CCC(F)(Cl)C(Cl)=C=O   barrier 255 ± 9 kJ/mol

Reactions of N#CCC1(N)CCCO1
  C=C=N.N=C1CCCO1   barrier 208 ± 3 kJ/mol
  N#CCC(=N)CCCO   barrier 228 ± 3 kJ/mol
  CC#N.N=C1CCCO1   barrier 248 ± 3 kJ/mol
  C=C=N.NC1=CCCO1   barrier 265 ± 3 kJ/mol
  N.N#C/C=C1/CCCO1   barrier 269 ± 3 kJ/mol  (loss of ammonia)
  N.N#CCC1=CCCO1   barrier 320 ± 3 kJ/mol  (loss of ammonia)
  C=CCC(N)(O)CC#N   barrier 357 ± 3 kJ/mol
  N=C1CC2(CCCO2)N1   barrier 390 ± 3 kJ/mol
  N=C=CC1(N)CCCO1   barrier 403 ± 3 kJ/mol
  CCCOC(=N)CC#N   barrier 415 ± 3 kJ/mol

Reactions of C=NC1N=CCC1=O
  C=[NH+]C1N=CC=C1[O-]   barrier 181 ± 2 kJ/mol  ([1,4] hydrogen shift)
  C1=NC2=NCOC2C1   barrier 231 ± 2 kJ/mol
  C=[NH+]C1=C([O-])CC=N1   barrier 243 ± 2 kJ/mol  ([1,2] hydrogen shift)
  C/N=C\N=C/C=C=O   barrier 259 ± 2 kJ/mol
  C=NC1=C([O-])CC=[NH+]1   barrier 278 ± 2 kJ/mol  ([1,2] hydrogen shift)
  C=NC1N=CC=C1O   barrier 305 ± 2 kJ/mol  ([1,3] hydrogen shift)